Computed reactions and their energies (electronic energies, gas phase; products apart; closed-shell steps only; machine-learned potential)

From CCC(C)=C=C(CC)NCF

| product | reaction energy (kcal/mol) |
|---|---|
| C=NC(=C=C(C)CC)CC.F | 15.4 ± 0.8 |
| CC/C(C)=C\C(CC)=N\CF | -11.9 ± 0.8 |
| C/C=C(/[C-]=C(/C)CC)[NH2+]CF | 65.2 ± 0.8 |
| CCC1(NCF)C=C(C)CC1 | -26.1 ± 0.8 |

From CCCP1NOCN1O

| product | reaction energy (kcal/mol) |
|---|---|
| CCCP1(O)=NCON1 | -50.2 ± 0.7 |
| CCCP1N=CON1.O | -38.4 ± 0.6 |
| CCC/P(=N/[O-])=[N+](\C)O | 19.0 ± 2.1 |
| CCCP(#[N+][O-])NOC | 24.1 ± 2.1 |